Calculated reaction path (gas phase, no zero-point energy; ±0.7 kcal/mol)

O=NC1=CCCOC1O → O=COCCC=C=NO

Start (Å)
O 2.694 1.362 0.694
N 1.589 1.355 1.225
C 0.640 0.520 0.581
C -0.601 0.569 1.085
C -1.717 -0.169 0.428
C -1.289 -0.565 -0.976
O -0.026 -1.201 -0.946
C 1.013 -0.320 -0.621
O 2.102 -1.150 -0.359
H -0.774 1.179 1.964
H -1.961 -1.060 1.012
H -2.615 0.451 0.398
H -1.976 -1.282 -1.417
H -1.252 0.321 -1.620
H 1.222 0.338 -1.477
H 2.856 -0.571 -0.214

Saddle point (Å), 38.5 kcal/mol above the start
O 2.795 0.742 1.012
N 1.712 1.452 0.885
C 0.634 0.758 0.585
C -0.576 0.580 1.111
C -1.681 -0.159 0.426
C -1.270 -0.649 -0.948
O 0.020 -1.250 -0.874
C 1.020 -0.327 -0.902
O 2.202 -0.758 -0.689
H -0.727 0.868 2.145
H -1.980 -1.003 1.052
H -2.556 0.488 0.330
H -1.944 -1.416 -1.317
H -1.246 0.177 -1.666
H 0.862 0.424 -1.687
H 2.644 -0.154 0.298

Product (Å), 3.9 kcal/mol from the start
O 2.569 1.138 0.661
N 1.315 1.778 0.650
C 0.346 1.136 1.070
C -0.767 0.548 1.434
C -1.640 -0.232 0.487
C -1.033 -0.420 -0.885
O 0.108 -1.274 -0.764
C 1.229 -0.917 -1.417
O 2.227 -1.568 -1.360
H -1.072 0.626 2.469
H -1.855 -1.210 0.919
H -2.596 0.283 0.376
H -1.746 -0.903 -1.552
H -0.739 0.538 -1.316
H 1.132 0.021 -1.981
H 2.429 0.230 0.967

Changing bonds at start, saddle and product (Å; atoms numbered as listed): C3–C8 1.51, 1.88, 3.34; O9–H16 0.96, 1.24, 2.95; O1–H16 2.14, 1.16, 0.97


COP(=O)(O)OCC(C)C → C[OH+]P(=O)([O-])OCC(C)C ([1,3] hydrogen shift)

Start (Å)
C -0.516 -0.172 0.846
O 0.501 -0.232 -0.179
P 0.447 -1.349 -1.278
O -0.637 -2.314 -1.204
O 1.865 -2.056 -1.206
O 0.499 -0.460 -2.581
C 0.365 -1.137 -3.838
C -0.512 1.215 1.451
C -1.636 1.302 2.477
C 0.834 1.539 2.082
H -0.283 -0.922 1.605
H -1.479 -0.415 0.404
H 2.592 -1.430 -1.172
H 0.342 -0.367 -4.601
H -0.558 -1.711 -3.854
H 1.214 -1.799 -4.005
H -0.709 1.926 0.644
H -1.671 2.296 2.920
H -1.475 0.584 3.283
H -2.607 1.096 2.028
H 1.048 0.843 2.895
H 1.640 1.468 1.352
H 0.834 2.547 2.495

Saddle point (Å), 42.0 kcal/mol above the start
C -0.632 -0.151 0.794
O 0.487 -0.161 -0.124
P 0.776 -1.406 -1.024
O -0.352 -2.309 -1.202
O 2.233 -1.796 -0.931
O 1.225 -0.628 -2.544
C 0.691 -1.179 -3.767
C -0.700 1.206 1.460
C -1.810 1.177 2.503
C 0.634 1.582 2.092
H -0.467 -0.930 1.540
H -1.545 -0.382 0.246
H 2.180 -1.136 -2.110
H 1.003 -0.524 -4.572
H -0.390 -1.206 -3.682
H 1.071 -2.187 -3.915
H -0.949 1.945 0.693
H -1.915 2.152 2.977
H -1.577 0.452 3.286
H -2.772 0.906 2.068
H 0.922 0.841 2.841
H 1.424 1.634 1.349
H 0.559 2.550 2.588

Product (Å), 28.2 kcal/mol from the start
C -0.341 -0.117 0.771
O 0.932 -0.475 0.189
P 1.020 -1.712 -0.773
O -0.132 -2.602 -0.709
O 2.401 -1.987 -1.145
O 0.523 -0.691 -2.349
C 0.010 -1.518 -3.429
C -0.251 1.291 1.315
C -1.616 1.692 1.859
C 0.823 1.405 2.387
H -0.564 -0.829 1.566
H -1.117 -0.200 0.011
H 1.367 -0.309 -2.623
H -0.244 -0.865 -4.257
H -0.863 -2.013 -3.028
H 0.760 -2.251 -3.713
H 0.008 1.951 0.482
H -1.595 2.716 2.230
H -1.902 1.045 2.690
H -2.392 1.624 1.096
H 0.593 0.742 3.224
H 1.802 1.131 1.999
H 0.875 2.424 2.770

Changing bonds at start, saddle and product (Å; atoms numbered as listed): O5–H13 0.96, 1.35, 2.46; O6–H13 2.70, 1.16, 0.97